Calculated reactions (electronic energies, gas phase; from a machine-learned potential, ±0.6 kcal/mol)

Start: C[C@@H]1[C@H](Cl)CO[C@H]1O

| product | barrier (kcal/mol) |
|---|---|
| C[C@@H](C=O)[C@H](Cl)CO | 43.4 |
| C[C@@H]1C=CO[C@H]1O.Cl | 58.9 |
| CC1=COCC1Cl.O | 64.9 |
| C[C@@]1(Cl)CCO[C@H]1O | 66.6 |
| C/C(=C\O)C(Cl)CO | 78.6 |
| CCC(Cl)COC=O | 84.2 |
| C=C(Cl)C(C)C(O)O | 91.5 |